Ring closure (ring of 5): 4 computed examples (electronic energies, gas phase; closed-shell steps only; from a machine-learned potential)

barrier, reaction energy in eV
C=C(O)N(C)C1=COC1C | C[C@H]1O[C@@H]2CC(O)=[N+](C)[C-]12 | 2.91 ± 0.09 | 0.78 ± 0.03
C=C(C)SC(=C)F | CC1=[S+][C-](F)CC1 | 2.41 ± 0.02 | 1.03 ± 0.02
C=C=C=NC(Br)=C=NOCC | C=C1[C]N=C(Br)/C1=N/OCC | 1.18 ± 0.04 | -0.04 ± 0.09
C=CNC=C=NC | C/N=C1/[CH-][NH+]=CC1 | 0.86 ± 0.02 | -0.29 ± 0.02